Calculated relative energies of isomers, eV (gas phase, no zero-point energy; best shapes found; machine-learned potential, ±0.016 eV)

C=C(C)C1=PCCN1 < C=C1CP=C1NCC < CC1=C2NCCP2C1 < CCNC1=C(C)C=P1
0.00, 0.63, 0.94, 1.57

O=C=C1CCC(O)C1=O < O=C=C1CCC(=O)C1O < O=C=C1CC=C(O)C1O < O=C=CCCC(=O)C=O < O=C[C@@]12C[C@@H]1C(=O)[C@@H]2O < O=CC(=O)CCC#CO
0.00, 0.43, 0.82, 0.84, 1.38, 2.12